Computed reactions, easiest found (gas phase, no zero-point energy; reactants and products apart; closed-shell steps only; machine-learned potential)

product, barrier, reaction energy (kJ/mol)

From N#CCC(=N)Cl.O=C1OO1
N#C/C=C(/Cl)NC1(O)OO1	196 ± 3	-27 ± 3  (addition)

---

From C[C@@H]1N[C@@H]1/C(Cl)=C/F
C/C=[NH+]\[CH-]/C(Cl)=C/F	178 ± 2	72 ± 2  (ring opening)
C/C=N/C/C(Cl)=C/F	301 ± 2	-40 ± 2

---

From NCC/C(F)=C/CO
C=C(F)CCO.C=N	216 ± 2	90 ± 2
F.NCC=C=CCO	308 ± 2	108 ± 2  (loss of hydrogen fluoride)
C=C=C(F)CCN.O	324 ± 2	114 ± 2  (loss of water)
C=C/C(F)=C/CN.O	339 ± 2	38 ± 2  (loss of water)
NCC[C@@H](F)[C@@H]1CO1	339 ± 2	52 ± 2
C=C(F)CCN.C=O	374 ± 2	78 ± 2  (loss of formaldehyde)

---

From C=C(OC(C)=O)OC(O)Br
Br.C=C(OC=O)OC(C)=O	71 ± 3	3 ± 3  (loss of hydrogen bromide)
CC(=O)OC(C)=O.O=CBr	101 ± 3	-62 ± 3
C=C(O)OC(C)=O.O=CBr	191 ± 3	12 ± 3
C=C=O.CC(=O)OC(O)Br	204 ± 3	20 ± 3  (loss of ketene)

---

From CC1(S)C=NC1.O=C(F)OCF
C[C@@]1(S)C=N[C@H]1[C@@](O)(F)OCF	225 ± 4	-27 ± 4  (addition)
C[C@@]1(S)C=N[C@@H]1[C@](O)(F)OCF	231 ± 4	-25 ± 4  (addition)
C[C@@]1(S)CN=C1[C@](O)(F)OCF	333 ± 4	-29 ± 4  (addition)

---

From C/C=C/ON(C)SC
CSN(C)C(C)C=O	78 ± 9	-167 ± 2  ([1,3] shift of a group)

---

From NC1C(F)=C1Cl.S=CNS
N[C@@H]1[C@H](Cl)[C@@]1(F)S/C=N/S	63 ± 3	-175 ± 3  (addition)

---

From NNC(/C=C/O)CS
C=S.NN/C=C/CO	204 ± 2	111 ± 2
NN[C@@H]1CS[C@H](O)C1	222 ± 2	-65 ± 2
NNC(CS)CC=O	252 ± 2	-36 ± 2  ([1,3] hydrogen shift)
NN.O=C/C=C\CS	265 ± 2	52 ± 2
NN1[C@@H](CO)[C@@H]1CS	290 ± 2	46 ± 2

---

From CC(=O)C1OO1
CC(=O)OC=O	117 ± 9	-365 ± 1
CC(=O)/C=[O+]\[O-]	180 ± 1	107 ± 1  (ring opening)
CC(O)=C1OO1	307 ± 1	99 ± 1  ([1,3] hydrogen shift)

---

From C/C(Br)=C(/N)[SiH3]
Br.C=C=C(N)[SiH3]	236 ± 2	151 ± 2  (loss of hydrogen bromide)
CC(Br)C(N)=[SiH2]	260 ± 2	82 ± 2  ([1,3] hydrogen shift)
C=C(Br)C(N)=[SiH2].[H][H]	289 ± 2	240 ± 2  (loss of hydrogen)
C=C(Br)C(N)[SiH3]	315 ± 2	41 ± 2  ([1,3] hydrogen shift)
C/C(Br)=C/N[SiH3]	328 ± 2	-55 ± 2
C/C(Br)=C1/N[SiH2]1.[H][H]	337 ± 2	172 ± 2  (loss of hydrogen)

---

From CCC(O)C=S
C=C.O/C=C\S	190 ± 2	104 ± 2  (loss of ethylene)
CC/C(O)=C\S	260 ± 2	-8 ± 2  ([1,3] hydrogen shift)
O[C@@H]1CC[C@@H]1S	293 ± 2	23 ± 2
C/C=C\C=S.O	314 ± 2	44 ± 2  (loss of water)
CCC=C=S.O	324 ± 2	65 ± 2  (loss of water)
CC.O=CC=S	398 ± 2	76 ± 2  (loss of ethane)

---

From C=C1C=NN2[C@@H]1[C@@]2(N)Cl
C=C1C=NNC1C(=N)Cl	127 ± 9	-96 ± 3
C=C1C=NN2C(=N)C12.Cl	148 ± 3	88 ± 3  (loss of hydrogen chloride)